Easiest reactions found, calculated (gas phase, no zero-point energy; relative to separate molecules; products in contact; ±0.9 kcal/mol)

C/N=C1\ONS1.O=C1NSC(=O)O1

| product | reaction energy (kcal/mol) | barrier (kcal/mol) | kind |
|---|---|---|---|
| CN=C=[S+]NO.O=c1oc([O-])ns1 | 3.5 | 21.7 |  |
| C=N[C@@]1([C@]2(O)OC(=O)NS2)ONS1 | 8.0 | 56.2 | addition |